Computed reactions, easiest found (electronic energies, gas phase; products apart; closed-shell steps only; machine-learned potential, ±3 kJ/mol)

Reactant: CCCC(C)O[N+](=O)[O-]
Product: CCCC(C)=O.O=NO
Barrier: 191 kJ/mol
Reaction energy: -91 kJ/mol

Reactant: CCCC(C)O[N+](=O)[O-]
Product: C=CCCC.O=[N+]([O-])O
Barrier: 194 kJ/mol
Reaction energy: 88 kJ/mol

Reactant: CCCC(C)O[N+](=O)[O-]
Product: C/C=C\CC.O=[N+]([O-])O
Barrier: 196 kJ/mol
Reaction energy: 84 kJ/mol